Loss of acetaldehyde: 12 computed examples (gas phase, no zero-point energy; products apart; closed-shell steps only; ±3 kJ/mol)

barrier, reaction energy in kJ/mol
[BH3-][NH+](CC(=O)SC)C(C)=O | BNCC(=O)SC.CC=O | 100 | -15
C[C@H](CO)C(O)=C=N[C@@H](C)O | CC=O.C[C@H](CO)[C@H](O)C#N | 104 | -54
CC(O)OC(=N)NO | CC=O.NC(=O)NO | 116 | -21
C=NC(C=N)(OC)OCC | C/N=C(/C=N)OC.CC=O | 189 | 11
C=NC(C=N)(OC)OCC | C/N=C(\C=N)OC.CC=O | 193 | -3
C=C(Cl)C(O)OCC | C/C(Cl)=C/O.CC=O | 194 | 16
C=C=C=C(F)COCC | C=C=CC(=C)F.CC=O | 202 | -38
C[C@H](Cl)O[C@@H](C)O | CC(O)Cl.CC=O | 202 | 57
C=COC1(C)C=N1 | CC1=C=N1.CC=O | 231 | 141
C=COC1(C)C=N1 | C=C1C=N1.CC=O | 243 | 83
CCOC(C)(C)NC(C)N | CC=O.C[C-](C)[NH2+]C(C)N | 358 | 295
C[C@@H](O)[C@@H](CO)N(C)C | CC=O.CN(C)CCO | 378 | 51